Calculated reaction path (gas phase, electronic energies; from a machine-learned potential, ±0.6 kcal/mol)

ClC1=COCNN=C1 → C=N/N=C\C(Cl)=C/O

13
reactant, positions in Å
Cl 2.66 -1.00 1.36
C 1.17 -0.45 0.64
C 0.22 -0.03 1.50
O -0.97 0.52 1.20
C -1.12 0.89 -0.16
N -1.07 -0.23 -1.06
N 0.16 -0.53 -1.62
C 1.16 -0.58 -0.82
H 0.40 -0.08 2.56
H -2.11 1.35 -0.22
H -0.34 1.61 -0.40
H -1.75 -0.16 -1.80
H 2.11 -0.81 -1.28

13
transition state, 25.1 kcal/mol above the reactant
Cl 2.13 -1.80 1.36
C 1.09 -0.64 0.58
C 0.34 0.19 1.44
O -0.28 1.24 1.13
C -1.51 0.97 -0.63
N -0.86 -0.06 -1.03
N 0.39 0.03 -1.63
C 1.30 -0.44 -0.81
H 0.35 -0.12 2.49
H -2.47 0.83 -0.17
H -1.18 1.94 -0.96
H -1.06 -0.97 -0.61
H 2.26 -0.66 -1.25

13
product, 4.8 kcal/mol relative to the reactant
Cl 2.42 -2.05 1.08
C 1.13 -0.92 0.73
C 0.29 -0.67 1.77
O -0.75 0.14 1.81
C -1.51 1.39 -1.53
N -0.72 0.80 -0.72
N 0.45 0.36 -1.34
C 1.21 -0.40 -0.62
H 0.48 -1.18 2.71
H -2.45 1.77 -1.14
H -1.26 1.50 -2.58
H -0.88 0.51 0.89
H 2.09 -0.73 -1.16

Changing bonds at start, saddle and product (Å; atoms numbered as listed): O4–C5 1.42, 2.16, 3.64; N6–H12 1.01, 1.02, 1.64; O4–H12 3.17, 2.91, 1.00


C[C@@](O)(F)[C@@H](S)NO → C[C@@](O)(F)[C@@H]([S-])[NH2+]O ([1,3] hydrogen shift)

16
reactant, positions in Å
C -1.90 0.75 0.17
C -0.74 -0.12 -0.21
O -0.94 -1.40 0.24
F -0.69 -0.16 -1.62
C 0.65 0.39 0.20
S 0.80 0.61 1.98
N 1.63 -0.61 -0.26
O 2.09 -0.25 -1.56
H -2.02 0.76 1.25
H -1.74 1.77 -0.19
H -2.79 0.35 -0.30
H -0.10 -1.87 0.08
H 0.85 1.36 -0.25
H 0.22 -0.56 2.30
H 2.46 -0.52 0.31
H 1.47 -0.69 -2.14

16
transition state, 31.8 kcal/mol above the reactant
C -1.83 0.98 0.08
C -0.70 0.09 -0.37
O -0.94 -1.27 -0.14
F -0.59 0.20 -1.74
C 0.65 0.49 0.24
S 0.68 0.30 2.04
N 1.68 -0.59 -0.02
O 1.69 -1.24 -1.28
H -1.98 0.89 1.15
H -1.62 2.02 -0.17
H -2.73 0.66 -0.45
H -0.85 -1.39 0.82
H 0.96 1.46 -0.14
H 1.44 -0.93 1.23
H 2.60 -0.16 0.04
H 0.83 -1.69 -1.29

16
product, 15.2 kcal/mol relative to the reactant
C -1.90 0.85 0.05
C -0.76 -0.11 -0.12
O -0.99 -1.36 0.43
F -0.63 -0.36 -1.51
C 0.58 0.44 0.38
S 0.73 0.36 2.14
N 1.65 -0.53 -0.11
O 2.01 -0.52 -1.48
H -2.04 1.04 1.11
H -1.69 1.79 -0.47
H -2.80 0.40 -0.37
H -0.69 -1.25 1.36
H 0.82 1.40 -0.09
H 1.34 -1.46 0.17
H 2.49 -0.30 0.42
H 1.14 -0.56 -1.93

Bond lengths, start to saddle to product (Å; atoms in order): S6–H14 1.34, 1.65, 2.75; N7–H14 2.92, 1.31, 1.03


C=C=C(Cl)/N=N/CC → C#C/C(Cl)=N\NCC ([1,5] hydrogen shift)

15
reactant, positions in Å
C 2.02 -2.39 -0.82
C 0.76 -2.17 -0.56
C -0.50 -1.92 -0.29
Cl -1.73 -3.10 -0.58
N -1.03 -0.70 0.24
N -0.16 0.13 0.54
C -0.74 1.38 1.04
C -0.46 2.49 0.04
H 2.67 -2.82 -0.08
H 2.43 -2.14 -1.79
H -1.81 1.25 1.21
H -0.23 1.59 1.99
H -0.84 3.43 0.43
H -0.96 2.28 -0.90
H 0.60 2.58 -0.14

15
transition state, 31.6 kcal/mol above the reactant
C 1.51 -1.79 -0.07
C 0.42 -2.42 -0.34
C -0.88 -1.97 -0.16
Cl -2.28 -2.76 -0.76
N -1.02 -0.78 0.38
N -0.08 -0.11 0.92
C -0.25 1.35 0.81
C -0.11 1.84 -0.62
H 2.51 -2.07 0.21
H 1.16 -0.66 0.20
H -1.24 1.59 1.21
H 0.50 1.79 1.46
H -0.26 2.92 -0.66
H -0.85 1.36 -1.26
H 0.89 1.61 -1.00

15
product, -6.1 kcal/mol relative to the reactant
C 1.83 -2.73 -0.21
C 0.67 -2.38 -0.21
C -0.65 -1.87 -0.19
Cl -1.89 -2.89 -0.83
N -1.00 -0.73 0.28
N -0.05 0.04 0.86
C -0.37 1.46 0.83
C -0.32 2.07 -0.56
H 2.84 -3.07 -0.22
H 0.90 -0.19 0.58
H -1.36 1.57 1.26
H 0.35 1.95 1.49
H -0.58 3.13 -0.53
H -1.03 1.56 -1.22
H 0.68 1.98 -0.99

Changing bonds at start, saddle and product (Å; atoms numbered as listed): C1–H10 1.08, 1.21, 2.82; N6–H10 4.16, 1.53, 1.02